Reactions found by calculation (gas phase, electronic energies; machine-learned potential, ±0.6 kcal/mol)

reactant: CC(=[O:1])[CH2:2][S:3]C=[C:4]=O
product: CC([O:1][C:4](=O)C=[S:3])=[CH2:2]
bonds: broken C2–S3; formed O1–C4
reaction energy: 4.2 kcal/mol
barrier: 34.5 kcal/mol

reactant: O=[C:4]=[CH:3]SCC([CH3:1])=[O:2]
product: O=[C:4]1[O:2]C(=[CH2:1])CS[CH2:3]1
bonds: broken C1–H5; formed O2–C4, C3–H5
reaction energy: -12.9 kcal/mol
barrier: 46.9 kcal/mol

reactant: CC(=[O:1])[CH2:2]S[CH:3]=[C:4]=O
product: CC1=[CH:2]S[CH2:3][C:4](=O)[O:1]1
bonds: broken C2–H5; formed O1–C4, C3–H5
reaction energy: -19.4 kcal/mol
barrier: 49.4 kcal/mol

reactant: CC(=[O:1])[CH2:2]SC=C=O
product: C/C([OH:1])=[CH:2]\SC=C=O
bonds: broken C2–H3; formed O1–H3
reaction energy: 9.4 kcal/mol
barrier: 68.7 kcal/mol

reactant: O=C=CSCC([CH3:1])=[O:2]
product: O=C=CSCC(=[CH2:1])[OH:2]
bonds: broken C1–H3; formed O2–H3
reaction energy: 12.8 kcal/mol
barrier: 72.1 kcal/mol

reactant: O=[C:5]=[CH:4]SC[C:2]([CH3:1])=[O:3]
product: O=[C:5]1[O:3][C@@H:2]2CS[C@H:4]1[CH2:1]2
bonds: broken C1–H6; formed C1–C4, C2–H6, O3–C5
reaction energy: -30.0 kcal/mol
barrier: 78.0 kcal/mol